Computed reactant, transition state and product (electronic energies, gas phase; from a machine-learned potential, ±0.6 kcal/mol)

N[C@]1(Br)C[C@H]1NC(=O)Br → Br.N[C@]1(Br)C[C@H]1N=C=O (loss of hydrogen bromide)

Reactant (Å):
N -1.352 -1.690 0.636
C -0.231 -1.070 0.064
Br 0.063 -1.323 -1.844
C 1.007 -0.931 0.893
C 0.149 0.277 0.619
N 0.663 1.299 -0.225
C -0.189 2.052 -0.947
O -1.379 2.008 -0.932
Br 0.789 3.314 -2.070
H -1.306 -2.697 0.568
H -2.212 -1.365 0.216
H 0.984 -1.343 1.890
H 1.952 -0.987 0.372
H -0.497 0.623 1.412
H 1.650 1.416 -0.365

Transition state (Å), 34.3 kcal/mol above it:
N -1.294 -1.826 0.864
C -0.339 -1.108 0.124
Br -0.349 -1.324 -1.808
C 0.989 -0.868 0.762
C -0.001 0.264 0.650
N 0.364 1.338 -0.243
C -0.444 1.843 -1.080
O -1.299 2.197 -1.747
Br 2.027 3.209 -1.584
H -1.118 -2.821 0.833
H -2.236 -1.650 0.544
H 1.149 -1.288 1.742
H 1.846 -0.810 0.109
H -0.533 0.575 1.535
H 1.330 1.853 -0.416

Product (Å), at +13.2 kcal/mol:
N -1.103 -1.958 0.973
C -0.404 -1.105 0.102
Br -0.695 -1.357 -1.808
C 0.959 -0.651 0.517
C -0.203 0.311 0.567
N -0.204 1.420 -0.323
C -0.966 1.768 -1.202
O -1.597 2.235 -2.059
Br 3.096 2.515 -0.477
H -0.790 -2.916 0.894
H -2.101 -1.926 0.819
H 1.339 -1.036 1.450
H 1.682 -0.474 -0.266
H -0.618 0.530 1.541
H 1.697 2.232 -0.440

Bond lengths, start to saddle to product (Å; atoms in order): N6–H15 1.00, 1.11, 2.07; C7–Br9 1.95, 2.87, 4.19; Br9–H15 2.69, 1.92, 1.43